[R]C(COC)C(=O)O (loss of carbon dioxide): calculated barriers against R (electronic energies, gas phase; products apart; closed-shell steps only; lowest routes found; from a machine-learned potential)

R = silyl: COCC([SiH3])C(=O)O → COCC[SiH3].O=C=O

| R | barrier (kJ/mol) | reaction energy (kJ/mol) |
|---|---|---|
| silyl | 300 ± 2 | -17 ± 2 |
| H | 316 ± 1 | -22 ± 1 |
| aminomethyl | 326 ± 3 | -11 ± 3 |
| dihydroxyboryl | 331 ± 3 | -6 ± 3 |
| hydroxy | 338 ± 2 | -18 ± 1 |
| 2-hydroxyethyl | 344 ± 2 | -27 ± 2 |